Isomers, calculated energies in kJ/mol (gas phase, no zero-point energy; best shapes found)

isomer,energy
C/C=C(/C)C=C=NC=O,0
C/C=C(/C)C#CNC=O,6 ± 3
C/C=C(/C)C#C/N=C/O,37 ± 3
CCC(C)=C=C=NC=O,51 ± 3

---

isomer,energy
CC1CCC(=O)C(=S)N1,0
CC1CCC(=O)C(S)=N1,21 ± 3
C=CCCC(=O)C(N)=S,46 ± 3
C/C=N/C(=S)C(=O)CC,86 ± 3
CC1=[NH+]C([S-])=C(O)CC1,88 ± 3
C=CCCC(=O)C(=N)S,101 ± 3
C[C@H]1CC[C@]2(O)C(=S)N12,144 ± 3
C=CC(C)NC(S)=C=O,191 ± 3

---

isomer,energy
O=C1C=CCN1O,0
O=C1C=CCNO1,20 ± 2
Oc1cccn1O,50 ± 2
[O-]C1=CCC=[N+]1O,84 ± 2
O=[N+]1CCC=C1[O-],128 ± 9
OC1=C=CCN1O,255 ± 2

---

isomer,energy
C=N/C=C/C(CC)=C(\C)Br,0
C=N/C=C\C(CC)=C(/C)Br,10 ± 3
C=NC/C=C(/CC)C(=C)Br,35 ± 3
C=C(Br)/C(=C/C)C1CN1C,87 ± 3

---

isomer,energy
CC1C=NC(C=O)=C1O,0
CC1=C(O)C(C=O)=NC1,6 ± 3
CC1CN=C(C=O)C1=O,17 ± 3
CC/C=N\C(=C=O)C=O,97 ± 3
C/C=C/N=C(C=O)C=O,102 ± 3
C=CCN=C(C=O)C=O,138 ± 3
C=N/C(C=O)=C1/OC1C,207 ± 3

---

isomer,energy
C=C=C(OC)C(=S)OC,0
COCC#CC(=S)OC,17 ± 3
COC=C=C=C(S)OC,89 ± 3